Calculated reactions, lowest barriers found (electronic energies, gas phase; reactants and products apart; machine-learned potential, ±0.7 kcal/mol)

Start: CC(=O)CN=C=N.O=CO
* CC(=O)C/N=C(/N)OC=O, reaction energy -14.4 kcal/mol, barrier 12.9 kcal/mol
* CC(=O)CNC(=N)OC=O, reaction energy -17.3 kcal/mol, barrier 13.9 kcal/mol

Start: N=C=NCCCO.c1cc[nH]c1
* C1=CN=CC1.N#CNCCCO, reaction energy 13.4 kcal/mol, barrier 40.8 kcal/mol
* N=C(/N=C/CCO)C1C=CNC1, reaction energy 2.4 kcal/mol, barrier 45.9 kcal/mol

Start: C=C1[C@@H]2N[C@@H](N2)N1C
* C=C(C=N)N(C)C=N, reaction energy -27.1 kcal/mol, barrier 25.9 kcal/mol
* C=C1C=NC(N)N1C, reaction energy -38.8 kcal/mol, barrier 58.2 kcal/mol